Computed reactions, easiest found (gas phase, electronic energies; products apart; closed-shell steps only)

Reactions of C=CCC=C=CC1CO1
1. C(=C1\C[C@H]2C[C@@H]12)/[C@H]1CO1; Ea = 155 ± 2 kJ/mol, energy change 0 ± 2 kJ/mol
2. C#CC(CC=C)CC=O; Ea = 244 ± 2 kJ/mol, energy change -89 ± 2 kJ/mol
3. C=CC/C=C\C=C/C=O; Ea = 248 ± 9 kJ/mol, energy change -155 ± 2 kJ/mol
4. C=CC/C=C/C=C\C=O; Ea = 256 ± 8 kJ/mol, energy change -162 ± 2 kJ/mol
5. C=CCC=C=CC(C)=O; Ea = 269 ± 9 kJ/mol, energy change -131 ± 2 kJ/mol
6. C=CCC#C/C=C/CO; Ea = 281 ± 2 kJ/mol, energy change -57 ± 2 kJ/mol
7. C=CCC=C=C=CCO; Ea = 284 ± 2 kJ/mol, energy change -14 ± 2 kJ/mol
8. C=CCC#C/C=C/OC; Ea = 332 ± 2 kJ/mol, energy change -35 ± 2 kJ/mol
Reactions of C=CC(C)(C)CSC
1. CS[C@H]1[C@H](C)C1(C)C; Ea = 313 ± 9 kJ/mol, energy change +11 ± 2 kJ/mol
2. C=S.CCC=C(C)C; Ea = 329 ± 9 kJ/mol, energy change +98 ± 2 kJ/mol
3. CC1(C)CCCSC1; Ea = 387 ± 2 kJ/mol, energy change -97 ± 2 kJ/mol
Reactions of CC/C=C(\S)N(S)OC(C)=O
1. CCC(OC(C)=O)/C(S)=N/S; Ea = 80 ± 3 kJ/mol, energy change -200 ± 3 kJ/mol
2. CC(=O)O.CC/C=C(\S)N=S; Ea = 85 ± 3 kJ/mol, energy change -83 ± 9 kJ/mol
Reactions of ClC=C=COc1ccccc1
1. C#C[C@H](Cl)[C@H]1C=CC=CC1=O; Ea = 180 ± 3 kJ/mol, energy change +35 ± 3 kJ/mol
2. Cl/C=C/C1OC2=CC=CC=C21; Ea = 229 ± 9 kJ/mol, energy change -20 ± 3 kJ/mol
3. Cl[C@H]1C2=COC3=C[C@H]1C=C[C@@H]32; Ea = 281 ± 3 kJ/mol, energy change +258 ± 3 kJ/mol
Reactions of CC#CC=C=CCCl
1. C=CC#CC#CC.Cl; Ea = 210 ± 3 kJ/mol, energy change +47 ± 2 kJ/mol
2. C=C/C(Cl)=C\C#CC; Ea = 221 ± 2 kJ/mol, energy change -74 ± 2 kJ/mol
3. C/C=C1C=C\1/C=C\Cl; Ea = 231 ± 2 kJ/mol, energy change +42 ± 2 kJ/mol
4. CC#C/C=C/C=C/Cl; Ea = 266 ± 2 kJ/mol, energy change -72 ± 2 kJ/mol
Reactions of C=C=COc1ccccc1
1. C#CCC1C=CC=CC1=O; Ea = 168 ± 2 kJ/mol, energy change +25 ± 2 kJ/mol
2. C1=C[C@H]2C3=COC2=C[C@H]1C3; Ea = 280 ± 2 kJ/mol, energy change +255 ± 2 kJ/mol
3. Cc1coc2ccccc12; Ea = 341 ± 9 kJ/mol, energy change -211 ± 2 kJ/mol